Calculated start, saddle point and product (electronic energies, gas phase; ±0.7 kcal/mol)

C=C[C@H](CC)C[C@@H](Br)C=C → CCC1=CC[C@H](C)[C@H](Br)C1

25
reactant, positions in Å
C 2.6 0.6 0.8
C 2.0 0.0 -0.2
C 0.5 0.1 -0.6
C -0.4 0.6 0.5
C -0.4 -0.3 1.7
C -0.9 -1.7 1.4
C -2.0 -2.3 1.6
C 0.4 1.0 -1.9
C -0.9 1.0 -2.5
Br -1.6 0.5 3.0
H 2.1 1.2 1.5
H 3.7 0.5 1.0
H 2.6 -0.6 -0.9
H 0.2 -0.9 -0.9
H -1.4 0.7 0.1
H -0.0 1.6 0.8
H 0.5 -0.3 2.2
H -0.1 -2.2 0.9
H -2.8 -1.8 2.2
H -2.2 -3.3 1.3
H 0.7 2.0 -1.6
H 1.2 0.7 -2.6
H -1.7 1.5 -1.9
H -0.9 1.6 -3.5
H -1.3 -0.0 -2.7

25
transition state, 48.0 kcal/mol above the reactant
C 2.3 -0.5 0.6
C 1.7 -0.3 -0.5
C 0.4 0.4 -0.6
C 0.0 1.1 0.7
C -0.1 0.3 2.0
C -0.1 -1.2 1.7
C -0.8 -1.6 0.6
C -0.1 0.9 -1.9
C -1.6 0.7 -2.1
Br -1.9 0.7 2.8
H 2.2 0.1 1.5
H 3.1 -1.2 0.7
H 2.0 -0.8 -1.4
H -0.3 -0.9 -0.3
H -0.9 1.7 0.5
H 0.8 1.9 0.9
H 0.6 0.6 2.7
H 0.6 -1.8 2.3
H -1.8 -1.2 0.5
H -0.7 -2.7 0.3
H 0.1 2.0 -2.0
H 0.4 0.4 -2.7
H -2.2 1.1 -1.2
H -2.0 1.1 -3.0
H -1.8 -0.4 -2.1

25
product, -30.0 kcal/mol relative to the reactant
C 1.5 -1.2 0.8
C 1.4 -0.3 -0.5
C 0.5 0.7 -0.6
C -0.5 1.0 0.5
C -0.1 0.4 1.8
C 0.2 -1.1 1.7
C -0.9 -1.9 1.1
C 0.4 1.5 -1.9
C -0.9 1.3 -2.6
Br -1.5 0.7 3.1
H 2.4 -0.9 1.3
H 1.6 -2.3 0.4
H 2.1 -0.5 -1.3
H -1.1 -1.6 0.0
H -1.5 0.7 0.2
H -0.5 2.1 0.6
H 0.8 0.9 2.2
H 0.5 -1.5 2.6
H -1.8 -1.8 1.7
H -0.7 -3.0 1.1
H 0.6 2.5 -1.6
H 1.2 1.2 -2.5
H -1.7 1.7 -2.0
H -0.9 1.9 -3.5
H -1.1 0.3 -2.8

Changing bonds at start, saddle and product (Å; atoms numbered as listed): C3-H14 1.10, 1.53, 2.89; C1-C6 4.19, 2.68, 1.53; C7-H14 3.66, 1.26, 1.09